Calculated reactions, lowest barriers found (gas phase, electronic energies; reactants and products apart; closed-shell steps only; machine-learned potential)

From N=CC1=C(N)CO1

| product | barrier (kcal/mol) | reaction energy (kcal/mol) | kind |
|---|---|---|---|
| C=C(N)C(=O)C=N | 28.9 ± 0.5 | -29.1 ± 0.5 | ring opening |
| N=C1CO/C1=C/N | 35.6 ± 0.5 | -6.2 ± 0.5 | [1,5] hydrogen shift |
| C=O.N=CC#CN | 78.0 ± 0.5 | 24.1 ± 0.5 | retro-[2+2] cycloaddition |
| N/C=C1/OC=C1N | 90.3 ± 0.5 | 8.7 ± 0.5 | [1,5] hydrogen shift |
| COC(=C=N)C=N | 97.2 ± 0.5 | 4.0 ± 0.5 |  |

---

From C/C(Br)=C(/C)OCN

| product | barrier (kcal/mol) | reaction energy (kcal/mol) | kind |
|---|---|---|---|
| C=N.CC(=O)C(C)Br | 34.2 ± 0.6 | 4.9 ± 0.6 |  |
| C/C(O)=C(/C)Br.C=N | 46.5 ± 0.6 | 16.6 ± 0.6 |  |

---

From CO[C@H](F)[C@@H](S)CC#N

| product | barrier (kcal/mol) | reaction energy (kcal/mol) | kind |
|---|---|---|---|
| CO/C=C(/S)CC#N.F | 54.1 ± 0.6 | 18.0 ± 0.6 | loss of hydrogen fluoride |
| CO[C@H](F)[C@@H]1C[C]NS1 | 58.5 ± 0.6 | 42.0 ± 0.6 |  |
| C=C=N.COC(F)C=S | 58.6 ± 0.6 | 52.9 ± 0.6 |  |
| CO[C@H](F)[C@@H]1CC(=N)S1 | 64.6 ± 0.6 | 7.8 ± 0.6 |  |
| CF.N#CCC(S)C=O | 80.9 ± 0.7 | 15.4 ± 0.6 | loss of fluoromethane |

---

From CCC(CC)SC[SiH3]

| product | barrier (kcal/mol) | reaction energy (kcal/mol) | kind |
|---|---|---|---|
| C/C=C/CC.[SiH3]CS | 66.5 ± 0.6 | 22.5 ± 0.6 |  |
| C/C=C\CC.[SiH3]CS | 71.8 ± 0.6 | 23.6 ± 0.6 |  |
| CCC(CC)S[SiH2]C | 73.5 ± 0.6 | -26.3 ± 0.6 |  |

---

From C/N=C(\F)C(=O)F

| product | barrier (kcal/mol) | reaction energy (kcal/mol) | kind |
|---|---|---|---|
| O=C(F)F.[C-]#[N+]C | 45.5 ± 0.5 | 17.6 ± 0.5 |  |
| CN1C(=O)C1(F)F | 64.8 ± 0.5 | 29.1 ± 0.5 |  |
| CF.N#CC(=O)F | 90.2 ± 0.6 | 17.2 ± 0.5 | loss of fluoromethane |
| C=N/C(F)=C(/O)F | 93.7 ± 0.6 | 25.1 ± 0.5 | [1,5] hydrogen shift |
| C=NC(F)=C=O.F | 93.8 ± 0.5 | 43.0 ± 0.5 | loss of hydrogen fluoride |

---

From O=C(/C=C/OCO)C(F)=S

| product | barrier (kcal/mol) | reaction energy (kcal/mol) | kind |
|---|---|---|---|
| C=O.O=CCC(=O)C(F)=S | 36.4 ± 0.7 | 13.4 ± 0.7 | loss of formaldehyde |
| C=O.O=C(/C=C/O)C(F)=S | 53.6 ± 0.7 | 14.8 ± 0.7 | loss of formaldehyde |
| OCOC=C=C(O)C(F)=S | 67.6 ± 0.7 | 25.3 ± 0.7 | [1,3] hydrogen shift |
| O=C(CC1OCO1)C(F)=S | 70.1 ± 0.7 | 13.3 ± 0.7 |  |
| OCO[C@H]1SC(F)=C2O[C@@H]21 | 73.9 ± 0.7 | 64.6 ± 0.7 |  |
| O/C(=C/[C@H]1O[C@@H]1O)C(F)=S | 97.1 ± 0.7 | 9.6 ± 0.7 |  |

---

From CC(C)=C(F)C(C)(O)O

| product | barrier (kcal/mol) | reaction energy (kcal/mol) | kind |
|---|---|---|---|
| CC(=O)C(F)=C(C)C.O | 42.0 ± 0.6 | 3.1 ± 0.6 | loss of water |
| C=C(O)C(F)=C(C)C.O | 64.8 ± 0.6 | 15.8 ± 0.6 | loss of water |
| CC(C)[C@]1(F)O[C@]1(C)O | 66.1 ± 0.6 | 2.4 ± 0.6 |  |
| CC(=O)O.CC(C)=CF | 71.2 ± 0.6 | -4.7 ± 0.6 | loss of acetic acid |
| C.CC(C)=C(F)C(=O)O | 80.8 ± 0.7 | -5.3 ± 0.6 | loss of methane |

---

From C=NC(C)/N=C/N

| product | barrier (kcal/mol) | reaction energy (kcal/mol) | kind |
|---|---|---|---|
| C=NC(C)NC=N | 47.5 ± 0.5 | -0.7 ± 0.5 | [1,3] hydrogen shift |
| C#N.C/C=N/CN | 49.2 ± 0.5 | 14.9 ± 0.5 | loss of hydrogen cyanide |
| C/C=N/C.N#CN | 49.5 ± 0.5 | 10.7 ± 0.5 |  |
| C=N/C(C)=N\[C]N.[H][H] | 72.9 ± 0.5 | 55.5 ± 0.5 | loss of hydrogen |

---

From CC1(S)NN1.CC1CC=NS1

| product | barrier (kcal/mol) | reaction energy (kcal/mol) | kind |
|---|---|---|---|
| C[C@H]1C[C@@H](N2N[C@]2(C)S)NS1 | 47.1 ± 0.8 | -11.0 ± 0.8 | addition |

---

From C=C1[C@H](SN)C[C@H](C)[C@@]1(C)Cl

| product | barrier (kcal/mol) | reaction energy (kcal/mol) | kind |
|---|---|---|---|
| C=C1C(C)=C(C)CC1SN.Cl | 44.6 ± 0.8 | 10.9 ± 0.8 | loss of hydrogen chloride |
| C#C[C@](C)(Cl)[C@@H](C)CCSN | 124.1 ± 0.8 | 35.8 ± 0.8 |  |

---

From CCC1(S)CN=C1C

| product | barrier (kcal/mol) | reaction energy (kcal/mol) | kind |
|---|---|---|---|
| C=N/C(C)=C(/S)CC | 35.3 ± 0.6 | 0.9 ± 0.6 | ring opening |
| C=N/C(C)=C(\S)CC | 40.5 ± 0.6 | 1.5 ± 0.6 | ring opening |
| CC[C@]12CN[C@@]1(C)S2 | 55.7 ± 0.6 | 3.3 ± 0.6 |  |
| C=C.CC1=C(S)CN1 | 61.6 ± 0.6 | 35.5 ± 0.6 | loss of ethylene |
| C=C(S)CC.CC#N | 62.1 ± 2.1 | -1.9 ± 0.6 | retro-[2+2] cycloaddition |
| CCC(=S)/C(C)=N\C | 64.1 ± 0.6 | -2.6 ± 0.6 |  |
| C=C1NCC1(S)CC | 76.8 ± 0.6 | 6.5 ± 0.6 | [1,3] hydrogen shift |

---

From N#CC(Cl)Cl.O=C1CNSN1

| product | barrier (kcal/mol) | reaction energy (kcal/mol) | kind |
|---|---|---|---|
| N=C(OC1=NSNC1)C(Cl)Cl | 19.7 ± 0.8 | -7.5 ± 0.8 | addition |
| OC1(N=C=C(Cl)Cl)CNSN1 | 42.9 ± 0.8 | 18.4 ± 0.8 | addition |
| N=C(OC1=CNSN1)C(Cl)Cl | 43.4 ± 0.8 | 8.7 ± 0.8 | addition |
| N=C(C(Cl)Cl)N1SNCC1=O | 52.9 ± 0.8 | -19.0 ± 0.8 | addition |